Loss of carbon monoxide, calculated (gas phase, no zero-point energy; products apart; closed-shell steps only; from a machine-learned potential)

reaction energy in kJ/mol
- C=C=C=C(C)C(C)=O → C=C(C)C#CC.[C-]#[O+]: -6 ± 1
- COBC(=O)C(C)F → COBC(C)F.[C-]#[O+]: 4 ± 2
- CC1(C)CCOC(=O)P1Br → CC1(C)CCOP1Br.[C-]#[O+]: -38 ± 3
- C[C@@]1(F)CO[C@H](N)C(=O)C1=O → C[C@@]1(F)CO[C@H](N)C1=O.[C-]#[O+]: -3 ± 3
- CCC[C@@H](N)[C@H](S)C(=O)F → CCC[C@@H](N)[C@@H](F)S.[C-]#[O+]: 74 ± 3